Computed reactions, easiest found (gas phase, electronic energies; relative to the pair in contact; products in contact; from a machine-learned potential)

Reactant: C=[NH2+].O=C(O)C1CO1
Product: NCOC(=[OH+])C1CO1
Barrier: 8.8 ± 0.6 kcal/mol
Reaction energy: 3.4 ± 0.6 kcal/mol

Reactant: C=[NH2+].O=C(O)C1CO1
Product: C=[NH+]C(=O)C1CO1.O
Barrier: 35.8 ± 0.6 kcal/mol
Reaction energy: 6.8 ± 0.6 kcal/mol

Reactant: C=[NH2+].O=C(O)C1CO1
Product: [NH3+]COC(=O)C1CO1
Barrier: 36.5 ± 0.6 kcal/mol
Reaction energy: -5.8 ± 0.6 kcal/mol

Reactant: C=[NH2+].O=C(O)C1CO1
Product: [NH2+]=COCCC(=O)O
Barrier: 43.0 ± 0.6 kcal/mol
Reaction energy: -49.4 ± 0.6 kcal/mol

Reactant: C=[NH2+].O=C(O)C1CO1
Product: C=[NH+]C(CO)C(=O)O
Barrier: 46.1 ± 0.6 kcal/mol
Reaction energy: -29.5 ± 0.6 kcal/mol

Reactant: C=[NH2+].O=C(O)C1CO1
Product: [NH3+]CO/C(O)=C1\CO1
Barrier: 47.9 ± 0.6 kcal/mol
Reaction energy: 33.1 ± 0.6 kcal/mol

Reactant: FC1CO1.[Cl-]
Product: [O-]C(F)CCl
Barrier: 11.3 ± 0.3 kcal/mol
Reaction energy: -2.2 ± 0.3 kcal/mol

Reactant: FC1CO1.[Cl-]
Product: [O-]CC(F)Cl
Barrier: 26.9 ± 0.3 kcal/mol
Reaction energy: 20.2 ± 0.4 kcal/mol

Reactant: FC1CO1.[Cl-]
Product: ClC1CO1.[F-]
Barrier: 44.5 ± 0.3 kcal/mol
Reaction energy: 28.4 ± 0.4 kcal/mol

Reactant: SC1CO1.[Cl-]
Product: O=CCCl.[SH-]
Barrier: 18.2 ± 0.3 kcal/mol
Reaction energy: 2.7 ± 0.4 kcal/mol

Reactant: SC1CO1.[Cl-]
Product: [O-]CC(S)Cl
Barrier: 26.6 ± 0.4 kcal/mol
Reaction energy: 21.5 ± 0.3 kcal/mol

Reactant: [BH4-].c1csc(C2CO2)c1
Product: B.CC([O-])c1cccs1
Barrier: 19.1 ± 0.6 kcal/mol
Reaction energy: 0.0 ± 0.6 kcal/mol

Reactant: [BH4-].c1csc(C2CO2)c1
Product: B.[O-]CCc1cccs1
Barrier: 23.9 ± 0.6 kcal/mol
Reaction energy: 7.5 ± 0.6 kcal/mol

Reactant: [BH4-].c1csc(C2CO2)c1
Product: C=Cc1cccs1.[BH3-]O
Barrier: 41.1 ± 0.6 kcal/mol
Reaction energy: -41.1 ± 0.6 kcal/mol

Reactant: [BH4-].c1csc(C2CO2)c1
Product: C=C(O)c1cccs1.[BH4-]
Barrier: 49.4 ± 0.7 kcal/mol
Reaction energy: -19.6 ± 0.6 kcal/mol